[1,3] hydrogen shift: 10 computed examples (electronic energies, gas phase; closed-shell steps only; ±0.6 kcal/mol)

(barrier; kcal/mol)
O=C(CCO)NCO | OCC/C(O)=N\CO | 48.2
CC(=O)CNC(=O)CS(C)(=O)=O | CC(=O)CNC(=O)C=S(C)(=O)O | 61.0
C=CCNC(=O)COS(C)(=O)=O | C=CC[NH2+]/C([O-])=C/OS(C)(=O)=O | 78.4
CC(=O)CCNC(=O)CC(C)=O | CC(=O)/C=C(/O)NCCC(C)=O | 55.8
CON(C(C)=O)C1NN1 | C=C(O)N(OC)C1NN1 | 76.0
O=c1cc(O)[nH]c(=O)[nH]1 | O=c1cc([OH2+])nc([O-])[nH]1 | 67.2
CNC(=O)CCO | CN/C(O)=C\CO | 65.2
CNC(=O)CS(C)(=O)=O | CN/C(O)=C/S(C)(=O)=O | 58.4
NCC(=O)OC(=O)NN | N/C=C(/O)OC(=O)NN | 76.5
CNC(=O)Cc1cccs1 | C/N=C(/O)Cc1cccs1 | 47.6